Lowest calculated barriers found (electronic energies, gas phase; products apart; closed-shell steps only)

reaction, reaction energy, barrier (kJ/mol)
CC1=CC23O[S+]2[C-]3C1(C)Cl >> CC1=CC(=O)C(=S)C1(C)Cl  -212 ± 3  70 ± 9
CC1=CC23O[S+]2[C-]3C1(C)Cl >> CC1=C2[S+]3OC23[CH-]C1(C)Cl  -10 ± 3  106 ± 3
CC1=CC23O[S+]2[C-]3C1(C)Cl >> CC1=CC23O[S+]2C3(Cl)[C-]1C  -2 ± 3  156 ± 3
CC1=CC23O[S+]2[C-]3C1(C)Cl >> CC1=CC23O[S+]2C3(C)[C-]1Cl  -19 ± 3  231 ± 3
C=CO/C(=C/C)C(C)(C)S >> C/C=C1/OC(C)SC1(C)C  -98 ± 3  193 ± 3
C=CO/C(=C/C)C(C)(C)S >> C=COC1(CC)SC1(C)C  -42 ± 3  199 ± 3
C=CO/C(=C/C)C(C)(C)S >> CC#CC(C)(C)S.CC=O  57 ± 3  231 ± 3
C=CO/C(=C/C)C(C)(C)S >> C=CC(C)C(=O)C(C)(C)S  -101 ± 3  260 ± 3
C=CO/C(=C/C)C(C)(C)S >> C#C.C/C=C(/O)C(C)(C)S  128 ± 3  354 ± 3
C=CO/C(=C/C)C(C)(C)S >> C/C=C1/O[C@@H](C)C[C@@]1(C)S  -99 ± 3  386 ± 3
C=C(C)[C@@H]1C[C@H](C=N)P1 >> C=C1CNC[C@H]2C[C@@H]1P2  -11 ± 3  306 ± 3
C=C(C)[C@@H]1C[C@H](C=N)P1 >> C[C@H]1CN=C[C@H]2C[C@@H]1P2  -19 ± 3  400 ± 3
C=C(C)[C@@H]1C[C@H](C=N)P1 >> C[C@@H]1CN=C[C@H]2C[C@@H]1P2  -23 ± 3  413 ± 3
C=C(C)[C@@H]1C[C@H](C=N)P1 >> C#N.C=C(C)C1CCP1  49 ± 3  421 ± 3